Computed reactant, transition state and product (gas phase, electronic energies; from a machine-learned potential, ±2 kJ/mol)

C=CC/C(C)=N/C=N → C=CCC(=C)/N=C\N ([1,5] hydrogen shift)

Start (Å)
C 2.89 -0.87 0.50
C 1.82 -0.92 -0.29
C 0.46 -1.35 0.17
C -0.55 -0.23 0.04
C -0.29 0.98 0.89
N -1.52 -0.40 -0.76
C -2.46 0.61 -1.00
N -2.14 1.74 -1.48
H 3.85 -0.54 0.12
H 2.84 -1.15 1.54
H 1.90 -0.63 -1.33
H 0.51 -1.67 1.21
H 0.10 -2.19 -0.43
H 0.52 1.56 0.45
H -1.16 1.62 0.96
H 0.03 0.67 1.89
H -3.48 0.28 -0.82
H -2.98 2.28 -1.66

Saddle point (Å), 126 kJ/mol above the start
C 2.82 -1.31 0.72
C 1.81 -1.28 -0.14
C 0.36 -1.27 0.26
C -0.35 -0.02 -0.20
C -0.05 1.21 0.43
N -1.31 -0.21 -1.10
C -2.31 0.70 -1.12
N -2.32 1.83 -0.46
H 3.85 -1.31 0.38
H 2.65 -1.34 1.79
H 2.01 -1.24 -1.21
H 0.29 -1.33 1.35
H -0.16 -2.13 -0.17
H 0.13 2.06 -0.22
H -1.33 1.68 0.43
H 0.64 1.16 1.26
H -3.19 0.38 -1.66
H -3.25 2.22 -0.34

Product (Å), -3 kJ/mol from the start
C 2.37 -1.48 1.42
C 1.82 -1.24 0.22
C 0.36 -1.19 -0.05
C -0.13 0.10 -0.67
C 0.60 1.21 -0.77
N -1.43 -0.04 -1.21
C -2.37 0.70 -0.79
N -2.31 1.71 0.13
H 3.44 -1.55 1.54
H 1.76 -1.63 2.30
H 2.47 -1.11 -0.63
H -0.21 -1.37 0.87
H 0.08 -1.99 -0.74
H 0.21 2.09 -1.27
H -1.46 1.80 0.67
H 1.62 1.24 -0.40
H -3.35 0.56 -1.22
H -3.15 1.97 0.60

Bond lengths, start to saddle to product (Å; atoms in order): C5-H15 1.08, 1.36, 2.58; N8-H15 2.63, 1.33, 1.00